Easiest reactions found, calculated (gas phase, electronic energies; reactants and products apart)

Reactant: BOC.CCN1N=C1C
Product: CCN/C(C)=N\BOC
Barrier: 14.6 ± 2.1 kcal/mol
Reaction energy: -98.1 ± 0.6 kcal/mol


Reactant: C[C@@]1(N)N=C[C@@H]1OC(=O)Cl
Product: C/C(N)=N\C=C/OC(=O)Cl
Barrier: 29.7 ± 0.7 kcal/mol
Reaction energy: -13.2 ± 0.7 kcal/mol

Reactant: C[C@@]1(N)N=C[C@@H]1OC(=O)Cl
Product: C/C(N)=N/C=C/OC(=O)Cl
Barrier: 36.2 ± 0.7 kcal/mol
Reaction energy: -12.8 ± 0.7 kcal/mol

Reactant: C[C@@]1(N)N=C[C@@H]1OC(=O)Cl
Product: C[C@@]12N=C[C@@H]1O[C@](O)(Cl)N2
Barrier: 44.8 ± 0.7 kcal/mol
Reaction energy: 6.0 ± 0.7 kcal/mol

Reactant: C[C@@]1(N)N=C[C@@H]1OC(=O)Cl
Product: C#N.C/C(N)=C/OC(=O)Cl
Barrier: 51.1 ± 0.7 kcal/mol
Reaction energy: 0.2 ± 0.7 kcal/mol

Reactant: C[C@@]1(N)N=C[C@@H]1OC(=O)Cl
Product: C[C@@]1(NC(=O)Cl)N=C[C@@H]1O
Barrier: 52.2 ± 0.7 kcal/mol
Reaction energy: -5.7 ± 0.7 kcal/mol

Reactant: C[C@@]1(N)N=C[C@@H]1OC(=O)Cl
Product: [C-]#[N+]C(C)(N)COC(=O)Cl
Barrier: 77.2 ± 0.7 kcal/mol
Reaction energy: -4.5 ± 0.7 kcal/mol


Reactant: CN/C(C)=N/O
Product: C/N=C(\C)NO
Barrier: 49.0 ± 0.4 kcal/mol
Reaction energy: 7.0 ± 0.4 kcal/mol

Reactant: CN/C(C)=N/O
Product: CN/C(C)=[NH+]/[O-]
Barrier: 55.9 ± 0.4 kcal/mol
Reaction energy: 15.7 ± 0.4 kcal/mol

Reactant: CN/C(C)=N/O
Product: C=C(N=O)NC.[H][H]
Barrier: 82.6 ± 0.4 kcal/mol
Reaction energy: 50.7 ± 0.4 kcal/mol

Reactant: CN/C(C)=N/O
Product: C.CN=C=NO
Barrier: 105.3 ± 0.5 kcal/mol
Reaction energy: 34.2 ± 0.4 kcal/mol